Loss of water: 7 computed examples (electronic energies, gas phase; products apart; closed-shell steps only)

(barrier, reaction energy; eV)
CC1=C(C(=O)S)C(O)NS1 | Cc1sncc1C(=O)S.O | 1.71 ± 0.03 | -0.64 ± 0.03
C#CN(C)CC(=C)C(O)O | C#CN(C)CC(=C)C=O.O | 1.87 ± 0.03 | 0.29 ± 0.03
CCCC(C#N)(CCO)ON | C=CC(C#N)(CCC)ON.O | 2.88 ± 0.03 | 0.54 ± 0.03
C/C(CN)=C(\CN)CO | C=C(CN)/C(C)=C/N.O | 2.97 ± 0.03 | 0.15 ± 0.03
C[C@H]1C[C@](O)(SCF)CN1 | CC1C=C(SCF)CN1.O | 3.04 ± 0.03 | 0.64 ± 0.03
C=C1CC(O)O1 | C=C1C=CO1.O | 3.20 ± 0.01 | 1.28 ± 0.01
CON(C)CCC(O)CN | CON(C)C/C=C/CN.O | 3.27 ± 0.03 | 0.75 ± 0.03